Easiest reactions found, calculated (electronic energies, gas phase; reactants and products apart; machine-learned potential)

CC1(C)CC=CC(O)O1

| product | barrier (kJ/mol) | reaction energy (kJ/mol) | kind |
|---|---|---|---|
| CC(C)(O)C/C=C\C=O | 192 ± 2 | 31 ± 2 |  |
| C=C/C=C/O.CC(C)=O | 206 ± 2 | 99 ± 2 | retro-[4+2] cycloaddition |
| CC1(C)C=CC=CO1.O | 263 ± 2 | 54 ± 2 | loss of water |
| C=C(C)C/C=C\C(O)O | 285 ± 2 | 67 ± 2 |  |
| CC1(C)CC[C@@H]2O[C@@H]2O1 | 310 ± 2 | 49 ± 2 |  |
| C=CCC(C)(C)OC=O | 321 ± 9 | -4 ± 2 |  |
| CC(C)=C/C=C\C(O)O | 322 ± 2 | 43 ± 2 |  |


O/C=C/F.Oc1ccccc1

| product | barrier (kJ/mol) | reaction energy (kJ/mol) | kind |
|---|---|---|---|
| O=CCF.Oc1ccccc1 | 120 ± 3 | -43 ± 3 |  |
| O=C1C=CC=C[C@@H]1[C@@H](O)CF | 148 ± 3 | -42 ± 3 | addition |
| O[C@@H]1[C@H]2C=C[C@](O)(C=C2)[C@H]1F | 157 ± 3 | -15 ± 3 | [4+2] cycloaddition |
| OC1=C[C@@H]2C=C[C@H]1[C@@H](F)[C@@H]2O | 158 ± 3 | -18 ± 3 | [4+2] cycloaddition |
| O=C[C@@H](F)[C@H]1C=C(O)C=CC1 | 167 ± 3 | -14 ± 3 | addition |
| O=C[C@@H](F)[C@@]1(O)C=CC=CC1 | 167 ± 3 | 0 ± 3 | addition |
| O=C[C@@H](F)[C@H]1CC=CC=C1O | 170 ± 3 | -12 ± 3 | addition |
| O=C[C@@H](F)[C@@H]1CC=CC=C1O | 176 ± 3 | -15 ± 3 | addition |
| O/C=C(/F)C1C=CCC(O)=C1 | 255 ± 3 | 27 ± 3 | addition |
| O/C=C(/F)[C@H]1C=C[C@H](O)C=C1 | 258 ± 3 | 49 ± 3 | addition |
| OC1=CCC=CC1/C(O)=C\F | 260 ± 3 | 23 ± 3 | addition |


O/C=C/S.c1c[nH]cn1

| product | barrier (kJ/mol) | reaction energy (kJ/mol) | kind |
|---|---|---|---|
| O[C@@H](C=S)[C@@H]1CNC=N1 | 118 ± 3 | -26 ± 3 | addition |
| O[C@@H](C=S)[C@H]1CN=CN1 | 133 ± 3 | -27 ± 3 | addition |
| O[C@@H]1[C@@H](S)[C@@H]2C=N[C@H]1N2 | 138 ± 3 | -12 ± 3 | [4+2] cycloaddition |
| O=C[C@@H](S)[C@H]1CNC=N1 | 147 ± 3 | -51 ± 3 | addition |
| OC(C=S)N1C=CNC1 | 164 ± 3 | 62 ± 3 | addition |


C=CN(C)C.N/C=C\O

| product | barrier (kJ/mol) | reaction energy (kJ/mol) | kind |
|---|---|---|---|
| C[C@@H]([C@H](N)C=O)N(C)C | 69 ± 3 | -101 ± 3 | addition |
| C[C@@H]([C@H](O)C=N)N(C)C | 109 ± 3 | -90 ± 3 | addition |
| C[C@@H]([C@@H](O)C=N)N(C)C | 146 ± 3 | -91 ± 3 | addition |


CO.O/C=C/F

| product | barrier (kJ/mol) | reaction energy (kJ/mol) | kind |
|---|---|---|---|
| COC(O)CF | 214 ± 2 | -115 ± 2 | addition |
| CO/C=C/F.O | 272 ± 2 | -22 ± 2 |  |
| C[C@@H](O)[C@@H](O)F | 335 ± 2 | -187 ± 2 |  |
| CC(F)C(O)O | 340 ± 2 | -178 ± 2 |  |


C[C@@]1(N=S)[C@H]2NN21

| product | barrier (kJ/mol) | reaction energy (kJ/mol) | kind |
|---|---|---|---|
| C/C(=N/[S-])C1N=[NH+]1 | 24 ± 9 | -52 ± 9 | ring opening |
| C/C(N=S)=N/C=N | 74 ± 9 | -250 ± 9 |  |
| CC12N=S1N2C=N | 85 ± 9 | -309 ± 9 |  |